Lowest calculated barriers found (gas phase, electronic energies; reactants and products apart; closed-shell steps only)

Reactions of CN1C(O)COC(=O)C1(F)F
* CNC(F)(F)C(=O)OCC=O, Ea = 45 ± 1 kcal/mol, reaction energy +5 ± 1 kcal/mol
* CN1C(CO)OC(=O)C1(F)F, Ea = 60 ± 1 kcal/mol, reaction energy 0 ± 1 kcal/mol
* CN1[C@H]2CO[C@](O)(O2)C1(F)F, Ea = 71 ± 1 kcal/mol, reaction energy +10 ± 1 kcal/mol
* C[NH+]1C(O)[CH-]OC(=O)C1(F)F, Ea = 77 ± 1 kcal/mol, reaction energy +70 ± 1 kcal/mol
* CN(C(O)C=O)C(F)(F)C=O, Ea = 78 ± 1 kcal/mol, reaction energy +21 ± 1 kcal/mol
* C=NC(O)COC(O)=C(F)F, Ea = 80 ± 1 kcal/mol, reaction energy +47 ± 1 kcal/mol
* C=C(O)N(C)C(F)(F)C(=O)O, Ea = 80 ± 1 kcal/mol, reaction energy +5 ± 1 kcal/mol
* COC(=O)C(F)(F)N(C)C=O, Ea = 89 ± 1 kcal/mol, reaction energy -4 ± 1 kcal/mol
* CN(C(F)F)C1COC(=O)O1, Ea = 93 ± 1 kcal/mol, reaction energy -10 ± 1 kcal/mol

---

Reactions of C=C(O)C(C)(S)NC
* C=C(O)C(C)([S-])[NH2+]C, Ea = 30 ± 1 kcal/mol, reaction energy +11 ± 1 kcal/mol
* CN[C@]1(C)SC[C@@H]1O, Ea = 70 ± 2 kcal/mol, reaction energy -2 ± 1 kcal/mol
* CN1[C@@](C)(O)[C@@]1(C)S, Ea = 76 ± 1 kcal/mol, reaction energy +10 ± 1 kcal/mol
* C#CC(C)(S)NC.O, Ea = 84 ± 1 kcal/mol, reaction energy +34 ± 1 kcal/mol

---

Reactions of CN1OCC(C)(C)SC1N
* CN(C=N)OCC(C)(C)S, Ea = 61 ± 1 kcal/mol, reaction energy +11 ± 1 kcal/mol
* CNC(N)SC(C)(C)C=O, Ea = 62 ± 2 kcal/mol, reaction energy -27 ± 1 kcal/mol
* C=NC(N)SC(C)(C)CO, Ea = 62 ± 1 kcal/mol, reaction energy -19 ± 1 kcal/mol
* CN1OCC(C)(C)[NH2+]C1[S-], Ea = 73 ± 1 kcal/mol, reaction energy +18 ± 1 kcal/mol
* CC(C)=CON(C)C(N)S, Ea = 77 ± 2 kcal/mol, reaction energy +19 ± 1 kcal/mol

---

Reactions of C=COC(=O)CN(C)C
* C#C.CN(C)CC(=O)O, Ea = 61 ± 1 kcal/mol, reaction energy +27 ± 1 kcal/mol
* C[C@H]1OC(=O)[C@H]1N(C)C, Ea = 64 ± 1 kcal/mol, reaction energy -6 ± 1 kcal/mol
* CC=O.CN(C)C=C=O, Ea = 67 ± 1 kcal/mol, reaction energy +31 ± 1 kcal/mol
* C=CO/C(O)=C\N(C)C, Ea = 74 ± 1 kcal/mol, reaction energy +29 ± 1 kcal/mol
* C=CO.CN(C)C=C=O, Ea = 75 ± 1 kcal/mol, reaction energy +40 ± 1 kcal/mol
* C=COC(=C)O.C=NC, Ea = 76 ± 1 kcal/mol, reaction energy +37 ± 1 kcal/mol

---

Reactions of C[C@H](F)O[C@@H](Cl)CF
* CC(F)O/C=C\F.Cl, Ea = 51 ± 1 kcal/mol, reaction energy +23 ± 1 kcal/mol
* C=COC(Cl)CF.F, Ea = 58 ± 1 kcal/mol, reaction energy +24 ± 1 kcal/mol
* C=C(Cl)OC(C)F.F, Ea = 72 ± 1 kcal/mol, reaction energy +14 ± 1 kcal/mol
* CC=O.FCC(F)Cl, Ea = 84 ± 1 kcal/mol, reaction energy +17 ± 1 kcal/mol

---

Reactions of C#CCC(=O)OC=C
* C#C.C#CCC(=O)O, Ea = 61 ± 1 kcal/mol, reaction energy +29 ± 1 kcal/mol
* C#CC=C=O.CC=O, Ea = 64 ± 1 kcal/mol, reaction energy +24 ± 1 kcal/mol
* C=COC(=O)C1C=C1, Ea = 70 ± 1 kcal/mol, reaction energy +15 ± 1 kcal/mol
* C#C/C=C(/O)OC=C, Ea = 71 ± 1 kcal/mol, reaction energy +21 ± 1 kcal/mol
* C#CC=C=O.C=CO, Ea = 71 ± 1 kcal/mol, reaction energy +33 ± 1 kcal/mol
* C=COc1ccco1, Ea = 76 ± 1 kcal/mol, reaction energy -11 ± 1 kcal/mol
* C=COC1C=C=CO1, Ea = 87 ± 1 kcal/mol, reaction energy +60 ± 1 kcal/mol
* O=C1C=C=CCCO1, Ea = 127 ± 1 kcal/mol, reaction energy -2 ± 1 kcal/mol

---

Reactions of C=CP(O)CC.CC(Br)C=C=N
* CCP(O)CC[C@H](C#N)[C@@H](C)Br, Ea = 19 ± 1 kcal/mol, reaction energy -51 ± 1 kcal/mol
* CCP(O)C(C)C(=N)/C=C(\C)Br, Ea = 41 ± 1 kcal/mol, reaction energy -34 ± 1 kcal/mol
* C=CP(CC)OC(=N)CC(C)Br, Ea = 42 ± 1 kcal/mol, reaction energy -34 ± 1 kcal/mol

---

Reactions of C=COC(=O)CC=O
* CC1OC=CC(=O)O1, Ea = 51 ± 1 kcal/mol, reaction energy -14 ± 1 kcal/mol
* O=C1C=COCCO1, Ea = 55 ± 1 kcal/mol, reaction energy -2 ± 1 kcal/mol
* C=C=O.O=CCC=O, Ea = 59 ± 1 kcal/mol, reaction energy +27 ± 1 kcal/mol
* CC=O.O=C=CC=O, Ea = 60 ± 1 kcal/mol, reaction energy +19 ± 1 kcal/mol
* C=COC(=O)/C=C/O, Ea = 61 ± 1 kcal/mol, reaction energy +2 ± 1 kcal/mol
* O=C1CCOC(=O)C1, Ea = 62 ± 1 kcal/mol, reaction energy -22 ± 1 kcal/mol
* C=COC(=O)/C=C\O, Ea = 66 ± 1 kcal/mol, reaction energy -2 ± 1 kcal/mol
* C=CO.O=C=CC=O, Ea = 69 ± 1 kcal/mol, reaction energy +28 ± 1 kcal/mol
* C=C=O.O=CC[C]O, Ea = 108 ± 1 kcal/mol, reaction energy +76 ± 1 kcal/mol